Easiest computed reactions found for CC(=O)OC(=O)C[N+](=O)[O-], by partner (gas phase, no zero-point energy; reactants and products apart; closed-shell steps only; machine-learned potential, ±0.9 kcal/mol)

| partner | products | barrier (kcal/mol) | reaction energy (kcal/mol) |
|---|---|---|---|
| dimethylborane | CB(C)OC(C)OC(=O)C[N+](=O)[O-] | 9 | -50 |
| ammonia | CC(=O)OC(N)(O)C[N+](=O)[O-] | 28 | -13 |
| ethanol | CCOCC(=O)OC(C)=O.O=NO | 66 | 0 |
| methanol | COCC(=O)OC(C)=O.O=NO | 63 | -2 |
| hydrogen bromide | CC(=O)OC(O)(Br)C[N+](=O)[O-] | 24 | -7 |